Isomers by computed energy, kJ/mol (electronic energies, gas phase; best shapes found; ±2 kJ/mol)

| isomer | energy |
|---|---|
| C=C(C)OC(=O)C(C)O | 0 |
| COC1(C=O)OC1(C)C | 130 |
| C=C(C)O/C(=C/O)OC | 158 |

---

| isomer | energy |
|---|---|
| C=C1N=C(C)C(O)C1=C | 0 |
| C#CC1(C)N=C(C)CO1 | 92 |
| C#CC(=C)/N=C(/C)CO | 163 |
| C#C/C(CO)=N/C(=C)C | 171 |
| C=C(CO)N1C(=C)C1=C | 248 |

---

| isomer | energy |
|---|---|
| C1=C[SiH2]ON=C1 | 0 |
| C1=NO[C@@H]2[SiH2][C@H]12 | 191 |
| C1=CC2[SiH2][O+]2[N-]1 | 321 |

---

| isomer | energy |
|---|---|
| C=C(CCC)C(C)=S | 0 |
| CCCC1=C(C)SC1 | 6 |
| C=C(S)C(=C)CCC | 22 |